Calculated reactions, lowest barriers found (gas phase, electronic energies; products apart; from a machine-learned potential, ±0.7 kcal/mol)

{
  "reactant": "C[SiH2]/N=C(\\F)C=C=C(C)C",
  "reactions_kcal_mol": [
    {
      "product": "C[SiH2]N=C=C=C=C(C)C.F",
      "barrier": 50.1,
      "reaction_energy": 31.7,
      "type": "loss of hydrogen fluoride"
    },
    {
      "product": "C[SiH2]N/C(F)=C\\C1=C(C)C1",
      "barrier": 61.0,
      "reaction_energy": 21.1
    }
  ]
}